Computed activation energies (gas phase, no zero-point energy; relative to separate molecules; closed-shell steps only; from a machine-learned potential)

Reactant: C=CCCOC(=O)C=C
Product: C=CC(=O)O.C=CC=C
Barrier: 51.1 ± 0.4 kcal/mol

Reactant: C=CCCOC(=O)C=C
Product: CC1CC=CCOC1=O
Barrier: 57.3 ± 0.4 kcal/mol

Reactant: C=CCCOC(=O)C=C
Product: C1=C2OCCC(C1)CO2
Barrier: 63.3 ± 0.4 kcal/mol

Reactant: C=CCCOC(=O)C=C
Product: C=CCC=O.CC=C=O
Barrier: 67.5 ± 0.4 kcal/mol

Reactant: C=CCCOC(=O)C=C
Product: C=CC1OCC=CCO1
Barrier: 72.8 ± 0.4 kcal/mol

Reactant: C=CCCOC(=O)C=C
Product: C=C=C=O.C=CCCO
Barrier: 85.1 ± 0.4 kcal/mol

Reactant: C[C@H](F)C(=O)[C@@](C)(F)C#N
Product: C=C(C#N)C(=O)C(C)F.F
Barrier: 63.9 ± 0.7 kcal/mol

Reactant: C[C@H](F)C(=O)[C@@](C)(F)C#N
Product: C=CC(=O)C(C)(F)C#N.F
Barrier: 66.6 ± 0.7 kcal/mol

Reactant: C[C@H](F)C(=O)[C@@](C)(F)C#N
Product: C/C(F)=C(\O)C(C)(F)C#N
Barrier: 75.0 ± 0.7 kcal/mol

Reactant: C[C@H](F)C(=O)[C@@](C)(F)C#N
Product: CC(F)=C=N.CC(F)=C=O
Barrier: 85.5 ± 0.7 kcal/mol

Reactant: C[C@H](F)C(=O)[C@@](C)(F)C#N
Product: CC(F)=C=O.CC(F)C#N
Barrier: 92.0 ± 0.7 kcal/mol

Reactant: C[C@H](F)C(=O)[C@@](C)(F)C#N
Product: C[C@]1(F)C(=N)C[C@H](F)C1=O
Barrier: 95.7 ± 0.7 kcal/mol

Reactant: C/C(N)=N/C1=CCO1
Product: CC(=N)/N=C1\CCO1
Barrier: 23.9 ± 0.6 kcal/mol

Reactant: C/C(N)=N/C1=CCO1
Product: C=CC(=O)/N=C(/C)N
Barrier: 24.5 ± 0.6 kcal/mol

Reactant: C/C(N)=N/C1=CCO1
Product: CC(=N)N=C=CCO
Barrier: 32.4 ± 0.6 kcal/mol

Reactant: C/C(N)=N/C1=CCO1
Product: C=C(N)NC1=CCO1
Barrier: 65.7 ± 0.6 kcal/mol

Reactant: [CH2-][S+](C)C.[SiH3]C1=CC1
Product: [CH2-][S+](C)CC1CC1[SiH3]
Barrier: 8.5 ± 0.6 kcal/mol

Reactant: [CH2-][S+](C)C.[SiH3]C1=CC1
Product: [CH2-][S+](C)CC1([SiH3])CC1
Barrier: 18.4 ± 0.6 kcal/mol

Reactant: Cl/C=N/C1NN1.N[SiH](O)CCl
Product: N=C/N=C/Cl.N[SiH](O)NCCl
Barrier: 36.3 ± 0.8 kcal/mol

Reactant: O=C(/C=C/CCl)OCCF
Product: C=CF.O=C(O)/C=C/CCl
Barrier: 57.3 ± 0.7 kcal/mol

Reactant: O=C(/C=C/CCl)OCCF
Product: C=COC(=O)/C=C/CCl.F
Barrier: 67.8 ± 0.7 kcal/mol

Reactant: O=C(/C=C/CCl)OCCF
Product: OC(=C=CCCl)OCCF
Barrier: 76.8 ± 0.7 kcal/mol

Reactant: O=C(/C=C/CCl)OCCF
Product: C=C=CC(=O)OCCF.Cl
Barrier: 78.2 ± 0.8 kcal/mol

Reactant: O=C(/C=C/CCl)OCCF
Product: O=C=C=CCCl.OCCF
Barrier: 85.3 ± 0.7 kcal/mol

Reactant: C=C1C(=N)C1S.O=C=C=CO
Product: NC1=C(CC(=C=O)C=O)C1S
Barrier: 3.5 ± 0.8 kcal/mol

Reactant: C=C1C(=N)C1S.O=C=C=CO
Product: O=C=C1CC2=C(N[C@H]1O)[C@H]2S
Barrier: 22.7 ± 0.8 kcal/mol

Reactant: C=C1C(=N)C1S.O=C=C=CO
Product: C=C1C(=N)C1SC(=O)/C=C/O
Barrier: 25.9 ± 0.8 kcal/mol

Reactant: C=C1C(=N)C1S.O=C=C=CO
Product: O=C1NC2=C(C/C1=C\O)C2S
Barrier: 27.6 ± 0.8 kcal/mol

Reactant: N[C@H]1NC[C@H]1S
Product: C1N[C@@H]2S[C@H]12.N
Barrier: 38.2 ± 0.4 kcal/mol

Reactant: N[C@H]1NC[C@H]1S
Product: N=CC(S)CN
Barrier: 50.6 ± 0.4 kcal/mol

Reactant: N[C@H]1NC[C@H]1S
Product: CNC(N)C=S
Barrier: 58.3 ± 2.0 kcal/mol

Reactant: N[C@H]1NC[C@H]1S
Product: N.SC1C=NC1
Barrier: 59.8 ± 0.4 kcal/mol

Reactant: N[C@H]1NC[C@H]1S
Product: C=CS.N=CN
Barrier: 65.2 ± 2.0 kcal/mol

Reactant: N[C@H]1NC[C@H]1S
Product: NC1[NH2+]C[C-]1S
Barrier: 75.5 ± 0.4 kcal/mol

Reactant: CC1=C(N)C1O.CCC(O)C#N
Product: CC[C@H](O)C(=N)[C@]1(C)C(=N)[C@@H]1O
Barrier: 29.4 ± 0.8 kcal/mol

Reactant: CC1=C(N)C1O.CCC(O)C#N
Product: CC[C@H](C#N)O[C@@]1(C)[C@H](N)[C@H]1O
Barrier: 51.8 ± 0.8 kcal/mol

Reactant: CN(C)C(C)(CBr)C(C)(C)O
Product: CN(C)C(C)(Br)CC(C)(C)O
Barrier: 43.7 ± 0.8 kcal/mol

Reactant: O=C1C[C@H]2CNC[C@@H]1C2
Product: O[C@]12C[C@@H]3C[C@H]1CN2C3
Barrier: 62.8 ± 0.6 kcal/mol

Reactant: O=C1C[C@H]2CNC[C@@H]1C2
Product: C=NCC1CC=C(O)C1
Barrier: 69.2 ± 0.6 kcal/mol

Reactant: O=C1C[C@H]2CNC[C@@H]1C2
Product: OC1=C[C@H]2CNC[C@@H]1C2
Barrier: 83.5 ± 0.7 kcal/mol

Reactant: O=C1C[C@H]2CNC[C@@H]1C2
Product: OC1=C2CNCC(C1)C2
Barrier: 84.3 ± 0.6 kcal/mol

Reactant: O=C1C[C@H]2CNC[C@@H]1C2
Product: C=NCC1CCCC1=O
Barrier: 111.0 ± 0.7 kcal/mol

Reactant: O=C1C[C@H]2CNC[C@@H]1C2
Product: C[C@]12CC(=O)[C@H](CN1)C2
Barrier: 124.4 ± 0.7 kcal/mol

Reactant: C1N[C@H]2CO[C@@H](O1)S2
Product: C=[NH+]C([S-])COC=O
Barrier: 36.7 ± 0.6 kcal/mol

Reactant: C1N[C@H]2CO[C@@H](O1)S2
Product: SC1OCC=NCO1
Barrier: 59.9 ± 0.6 kcal/mol

Reactant: C1N[C@H]2CO[C@@H](O1)S2
Product: O=CSC1COCN1
Barrier: 78.1 ± 0.6 kcal/mol